Addition: 25 computed examples (gas phase, electronic energies; relative to separate molecules; closed-shell steps only)

reaction energy, barrier in kcal/mol
C=C(F)C(C)C.O/C=C(/Cl)CO → CC(C)C(F)COC/C(Cl)=C\O: -14.6 ± 0.8, 63.5 ± 0.8
C/C=C1\NC1C.S=C=C1C=CS1 → C[C@H]1N=C1[C@@H](C)[C@H]1CSC1=C=S: -34.1 ± 0.8, 31.0 ± 0.9
C#CC(C)N1OS1.C/N=C(/O)CO → C=C(C(C)N1OS1)N(C)C(=O)CO: -46.2 ± 0.9, 31.4 ± 0.9
C#C/C(P)=C/C.C/C(N)=C(\N)O → C=C(/C(P)=C/C)C(N)(O)C(C)=N: -36.7 ± 0.8, 25.7 ± 0.8
C=C=NCCCl.C=NCC[SiH3] → C#CN(CCCl)CNCC[SiH3]: -0.9 ± 0.8, 33.5 ± 0.8
CC/C=C(\N)O.F/C=C1\OP1 → CC[C@H](C(N)=O)[C@]1(CF)OP1: -62.6 ± 0.8, 23.5 ± 0.8
C#CC(C)N1OS1.C/N=C(/O)CO → C=N[C@](O)(/C=C/[C@H](C)N1OS1)CO: -31.3 ± 0.9, 35.2 ± 0.9
CC(S)CC=S.NC(=S)CCS → N[C@](S)(CCS)C[C@@H](S)CC=S: 1.0 ± 0.8, 75.1 ± 0.9
CC(F)(F)C#N.S=C=NC=S → N#CC(F)(F)C/C(S)=N\C=S: -1.5 ± 0.8, 79.3 ± 0.8
CC1=C=CN=C1.C[C@H]1C[C@]1(N)S → C[C@H]1C[C@@]1(S)[NH2+][C@]1(C)[C-]=CN=C1: -10.5 ± 2.2, 13.2 ± 2.2
C=C(O)O.O=NC1(F)CS1 → O=C(O)CN(O)C1(F)CS1: -49.3 ± 0.7, 2.1 ± 0.7
CN1N[C@H]2C[C@H]21.FC1(Br)C=CC1 → CN1[C@@H]2C[C@@H]2N1[C@@H]1C[C@](F)(Br)C1: -18.9 ± 0.8, 37.8 ± 0.8
C=CC(O)CO.FC1=CC(F)O1 → OC/C(O)=C/CC1[C@H](F)O[C@H]1F: -43.6 ± 0.8, 36.3 ± 0.9
CC1=CON1C#N.OCC(Cl)SO → CC1=CON1C(=N)OSC(Cl)CO: -18.0 ± 0.9, 47.5 ± 0.9
CC(Br)C#N.O=C(CO)OCl → CC(Br)C(=N)OCC(=O)OCl: -12.2 ± 0.8, 54.0 ± 0.8
CNC(=N)C=O.O=c1osnc1C1CO1 → CNC(N)(C=O)N1SOC(=O)/C1=C1\CO1: 18.4 ± 1.1, 36.1 ± 1.1
N/C=C/C=N\O.O=C1[C@H]2C[C@@H]1S2 → N=C[C@H](/C=N\O)[C@@]1(O)[C@H]2C[C@@H]1S2: -6.4 ± 0.8, 41.5 ± 0.8
C=C(S)SNC.CCCB(N)N → CC[C@H](C[C@H](S)SNC)B(N)N: -18.0 ± 0.8, 81.1 ± 0.8
C=NC(=O)NBr.CN1NC1CO → C/N=C(/NBr)OC1(CO)NN1C: -0.8 ± 0.8, 65.4 ± 0.9
C/C=C/C(N)P.SN1C=NCO1 → CC[C@H]([C@@H](N)P)[C@H]1N=CON1S: -24.6 ± 0.8, 45.8 ± 0.8
C/N=C(\Br)SC.C[C@H]1C=N[C@@H]1Cl → C=N[C@](Br)(SC)[C@H]1N[C@H](Cl)[C@H]1C: -17.1 ± 0.8, 35.1 ± 0.8
CCC#CCN.FCC1C[SiH2]1 → CC/C=C(/CN)[C@H]1[SiH2][C@@H]1CF: -34.8 ± 0.8, 75.4 ± 0.8
C/C=C(/O)CF.N#C[C@]12O[C@H]1S2 → C[C@H](/N=C/[C@]12O[C@H]1S2)C(=O)CF: -14.1 ± 0.8, 37.4 ± 0.9
C#CC(O)PS.NC1=CC(Br)C1 → C=C([C@H]1C(=N)C[C@@H]1Br)[C@@H](O)PS: -44.6 ± 0.8, 28.7 ± 0.8
C=C[SiH2]N.CC1(OP)CS1 → CC1(OPCC[SiH2]N)CS1: -29.3 ± 0.7, 27.4 ± 0.7